Calculated reactions (gas phase, electronic energies; from a machine-learned potential)

Reactant: ON(C[SiH3])C1(O)NO1
Product: [O-]N(C[SiH3])/C(O)=[NH+]\O
Barrier: 79 ± 2 kJ/mol

Reactant: ON(C[SiH3])C1(O)NO1
Product: O=C(NO)N(O)C[SiH3]
Barrier: 111 ± 2 kJ/mol

Reactant: ON(C[SiH3])C1(O)NO1
Product: NOC(=O)N(O)C[SiH3]
Barrier: 140 ± 2 kJ/mol

Reactant: ON(C[SiH3])C1(O)NO1
Product: C=NC1(O)NO1.O[SiH3]
Barrier: 146 ± 3 kJ/mol

Reactant: ON(C[SiH3])C1(O)NO1
Product: O/N=C(\O)N(O)C[SiH3]
Barrier: 210 ± 3 kJ/mol

Reactant: ON(C[SiH3])C1(O)NO1
Product: O/N=C(/O)N(O)C[SiH3]
Barrier: 219 ± 3 kJ/mol

Reactant: NC1N2CNN1C2
Product: C=NCN/N=C\N
Barrier: 91 ± 2 kJ/mol

Reactant: NC1N2CNN1C2
Product: C=NCN/N=C/N
Barrier: 135 ± 2 kJ/mol

Reactant: NC1N2CNN1C2
Product: C=NNC/N=C\N
Barrier: 146 ± 2 kJ/mol

Reactant: NC1N2CNN1C2
Product: N.[CH]N1CN=NC1
Barrier: 265 ± 2 kJ/mol

Reactant: CN1OCC1CO
Product: C/N=C/CO.C=O
Barrier: 157 ± 9 kJ/mol

Reactant: CN1OCC1CO
Product: C/N=C\CO.C=O
Barrier: 176 ± 9 kJ/mol

Reactant: CN1OCC1CO
Product: C=C1CON1C.O
Barrier: 340 ± 2 kJ/mol

Reactant: C[C@H]1C2=CCC[C@]21C
Product: C=C1CCC=CC1C
Barrier: 179 ± 2 kJ/mol

Reactant: C[C@]12CCN[C@@]1(CO)C2
Product: CC1(C)CCNC12CO2
Barrier: 183 ± 3 kJ/mol

Reactant: C[C@]12CCN[C@@]1(CO)C2
Product: C=O.CC1=C(C)NCC1
Barrier: 284 ± 3 kJ/mol

Reactant: C[C@]12CCN[C@@]1(CO)C2
Product: C=C1CCNC(CO)C1
Barrier: 307 ± 9 kJ/mol

Reactant: C[C@]12CCN[C@@]1(CO)C2
Product: C[C@]12CC[NH2+][C@@]1([CH-]O)C2
Barrier: 318 ± 3 kJ/mol

Reactant: C[C@]12CCN[C@@]1(CO)C2
Product: C=C1CC(C)(O)CCN1
Barrier: 330 ± 3 kJ/mol

Reactant: C[C@]12CCN[C@@]1(CO)C2
Product: CC1(C)CCN=C1CO
Barrier: 363 ± 3 kJ/mol

Reactant: C[C@]12CCN[C@@]1(CO)C2
Product: CC1CCN=C(CO)C1
Barrier: 371 ± 3 kJ/mol

Reactant: C[C@H](S)/N=C/N[C@H](C)Cl
Product: C[C@H]([S-])N/C=[NH+]\[C@H](C)Cl
Barrier: 134 ± 3 kJ/mol